[1,3] hydrogen shift, calculated barrier and reaction energy (electronic energies, gas phase; closed-shell steps only; from a machine-learned potential, ±0.6 kcal/mol)

barrier, reaction energy in kcal/mol
CCCCC(N)(O)[SiH3]>>CCCCC([NH3+])(O)[SiH2-]  58.1  41.7
CN=C=C=NSC>>C=NC=C=NSC  67.3  -13.4
C/C(O)=[O+]/CC(F)(F)F>>C=C([OH2+])OCC(F)(F)F  86.3  46.3
C/C=C/O/C=C/CN>>C/C=C/O/C=[C-]/C[NH3+]  68.3  65.5
C=C(C)CC(=[NH2+])OC(C)(C)C>>C=C(C)CC(=N)[OH+]C(C)(C)C  55.9  35.0
BCC=C=C(N)CSS>>BC/C=C/C(=N)CSS  53.5  -18.4
C#CC(=C)N/C(O)=C/Cl>>C#CC(=C)/N=C(\O)CCl  54.3  -9.2
CNCC(=O)C1(F)CC1>>CN/C=C(/O)C1(F)CC1  71.6  13.3
C/N=C/CN([SiH3])SC>>CN/C=C/N([SiH3])SC  65.4  3.2
CC/N=C(Cl)/C=C/OCC>>CCNC(Cl)=C=COCC  69.8  26.5
BCOCC(=O)CC>>BCOC/C(O)=C\C  70.8  10.0
O=C1C=C(O)NCC1>>[O-]C1=CC([OH2+])=NCC1  63.4  58.1
C/N=N/C(=N)O>>C=NNC(=N)O  69.0  -6.6
C=C/N=C/CO>>C=CN/C=C/O  69.9  6.0
PN1CCCC(=S)C1>>PN1CCC=C(S)C1  57.4  -1.9